Loss of ammonia: 12 computed examples (electronic energies, gas phase; products apart; closed-shell steps only; ±0.03 eV)

(reaction energy, barrier; eV)
NC1CB1C1=CCPC1 | C1=CB1C1=CCPC1.N | 0.04 | 2.01
C[C@H]1C[C@H](N)[C@@H]1C#CCl | C[C@H]1C=C[C@@H]1C#CCl.N | 0.96 | 3.17
N[C@H](O)N[C@@](N)(F)C=S | N.NC(O)/N=C(\F)C=S | 0.80 | 2.42
CCC(N)(C#CF)C(N)N | CCC(N)(C#CF)C=N.N | 0.66 | 2.57
C=CC1=NCCC1CN | C=CC1=NCCC1=C.N | 0.52 | 2.81
NCC1=CNO1 | C=C1C=NO1.N | 0.14 | 2.38
NC1ONC(S)=C1CF | FCc1co[nH]c1=S.N | -0.12 | 2.11
CC[C@H](N)[C@](C)(O)CC | C/C=C/C(C)(O)CC.N | 0.59 | 3.21
NC1ONC(S)=C1CF | FCc1conc1S.N | -0.43 | 1.54
C[C@@]12[C@@H](CC[C@H]1N)[C@H]2Cl | C[C@]12C=CC[C@H]1[C@H]2Cl.N | 0.57 | 3.12
CC(N)CNO | C=CCNO.N | 0.82 | 3.21
NC(Cl)CO | ClC1CO1.N | 1.53 | 3.86